Addition: 10 computed examples (gas phase, electronic energies; relative to separate molecules; closed-shell steps only; ±0.8 kcal/mol)

barrier in kcal/mol
C=C1NC1(C)Br.S=C1COC1=S → C[C@]1(Br)N=C1C[C@@]1(S)COC1=S: 6.3
CNC#CF.O=CSC=S → C[NH+]=C=C(F)C([O-])SC=S: 7.1
C1=NCCC1.O=C/C=C\F → O=C[C@H](CF)[C@@H]1CCC=N1: 36.3
CC(=O)C(C)S.CC(=O)SCN → C=C(O[C@](C)(O)[C@@H](C)S)SCN: 38.2
C=C(N=N)ON.CN1S[C@H]2C[C@H]21 → CN1S[C@@]2(C/C(=N\N)ON)C[C@@H]12: 38.5
C=C1C=CC1S.CC1NC[SiH2]1 → C[C@H]1NC[Si@H]1CC1=CC[C@@H]1S: 40.3
C=C1N2NC12C.CN(C)C(=N)F → C=C1N2N([C@](N)(F)N(C)C)[C@@]12C: 42.9
C=CC(=S)C=N.CC(N)PO → C/C=C(/C=N)SCC(N)PO: 48.6
B1CC=NC1.NCC(P)=S → PC(=S)CNC1CBCN1: 48.7
CCNC(C)O.N#C/C=C/O → C[C@H](O)NCC[C@@H](O)C=C=N: 87.6